Computed reactions, easiest found (gas phase, electronic energies; products apart)

reaction, reaction energy, barrier (kcal/mol)
C=C1NN2SC12F -> C=C([NH-])C1(F)N=[S+]1 | +2.3 ± 2.1 | 20.0 ± 2.1
C=C1NN2SC12F -> C=C1NN=C(F)S1 | -47.5 ± 0.5 | 33.5 ± 0.6
C=C1NN2SC12F -> C=C1N=NC1(F)S | -15.7 ± 0.5 | 48.9 ± 0.5
C=C1NN2SC12F -> C=C1NN=C1SF | -3.4 ± 0.5 | 49.3 ± 2.1
C=C1NN2SC12F -> F[C@]12N=N[C@H]1CS2 | -18.6 ± 0.5 | 68.7 ± 0.6
CCO/C=C\F -> C=C.O=CCF | +9.2 ± 0.4 | 50.0 ± 0.4
CCO/C=C\F -> CCC(F)C=O | -21.2 ± 0.4 | 80.0 ± 2.0
CCO/C=C\F -> C/C=[O+]/[CH-]CF | +43.2 ± 0.4 | 82.8 ± 2.0
CCO/C=C\F -> C1=COCC1.F | -8.4 ± 0.4 | 91.1 ± 0.4